Isomers, calculated energies in eV (gas phase, electronic energies; best shapes found)

CC/C=C\C(=N)CP(C)C < CP1CNC(C2CCC2)C1 < CP(C)CC(=N)C1CCC1
0.00, 0.15 ± 0.03, 0.19 ± 0.03

C=C(C)C(=N)C[SiH3] < C=C(C)/C(N)=C/[SiH3] < CC1=C(C[SiH3])NC1 < C=C(C)C1(N)C[SiH2]1 < C=C(C)C(=[NH2+])C[SiH2-]
0.00, 0.04 ± 0.02, 0.83 ± 0.02, 0.90 ± 0.02, 1.32 ± 0.02

CC(Cl)C=N < N=CCCCl < N/C=C/CCl < ClNC1CC1
0.00, 0.03 ± 0.02, 0.09 ± 0.02, 1.64 ± 0.02

C=C(CCl)NP(C)C < CP(C)/C=C(\N)CCl < CP(C)CC(=N)CCl < CP(C)C/C(N)=C\Cl < CP1CC(N)(CCl)C1
0.00, 0.02 ± 0.02, 0.03 ± 0.02, 0.16 ± 0.02, 0.23 ± 0.02

N=CCCO < NC1CCO1 < N[C@@H]1C[C@H]1O
0.00, 0.42 ± 0.02, 0.65 ± 0.02

CC(C=O)C1=CCN1 < C=CC(=N)C1(C)CO1 < C/C(CO)=C1/C=CN1 < CC1(C2=CCN2)CO1 < C=[O+][C-](C)C1=CCN1
0.00, 0.04 ± 0.02, 0.44 ± 0.02, 0.79 ± 0.02, 2.45 ± 0.09

CC1(C)NCCC1SCN < CC(C)=NCCCSCN < C=C(C)C(CCN)SCN < C=NC(C)(C)C(C)SCN < CC(C)(C=S)NCCCN < CC1(C)[NH2+]C[CH-]C1SCN
0.00, 0.28 ± 0.03, 0.49 ± 0.03, 0.60 ± 0.03, 0.69 ± 0.03, 2.89 ± 0.03

CC(=O)CC(=N)COC(F)(F)F < C/C(O)=C/C(=N)COC(F)(F)F < C=C(O)CC(=N)COC(F)(F)F
0.00, 0.27 ± 0.04, 0.40 ± 0.04

C=C(C)C(=C)C(=S)C#CCl < CC1=C(C(=S)C#CCl)CC1 < C=C1CC/C1=C(\S)C#CCl < C=C1CCC12SC2=C=CCl < CC1=CCC12C(=S)/C2=C\Cl < CC12CCC1=C1SC1=C2Cl
0.00, 0.03 ± 0.03, 0.23 ± 0.03, 0.37 ± 0.03, 0.55 ± 0.03, 1.25 ± 0.03

N=CCOc1ccccc1 < C=CNC1C=CC=CC1=O ≈ C1=CCC2(C=C1)N=CCO2
0.00, 0.64 ± 0.03, 0.64 ± 0.03